Loss of ethylene, calculated (gas phase, no zero-point energy; products apart; closed-shell steps only)

(barrier, reaction energy; kcal/mol)
CCN(S)C(O)=S → C=C.OC(=S)NS: 78.1 ± 0.5, 24.5 ± 0.5
CC#C[SiH](C)CC → C=C.CC=C=[SiH]C: 67.0 ± 0.5, 59.6 ± 0.5
CCC(=S)C(C)(C)CC → C=C.CCC(C)(C)C=S: 70.5 ± 2.1, 28.3 ± 0.6
CCC(C)/N=N/CCl → C/C=N/NCCl.C=C: 52.3 ± 0.6, 21.9 ± 0.6
CCOC(Cl)(CC)C(C)(C)F → C=C.CCC(O)(Cl)C(C)(C)F: 66.2 ± 0.8, 16.7 ± 0.8
CP(C)(=O)CCO → C=C.CP(C)(=O)O: 74.7 ± 0.5, 0.0 ± 0.5
C[SiH2]CCOC1CC1 → C=C.C[SiH2]OC1CC1: 42.0 ± 0.6, -5.5 ± 0.6
C=C(F)/C(COCC)=C(\C)O → C=C.C=C(F)/C(CO)=C(\C)O: 76.7 ± 0.8, 20.3 ± 0.8
CCN(S)C(O)=S → C=C.O/C(S)=N\S: 56.6 ± 0.5, 33.2 ± 0.5
CP(C)(=O)CCCl → C=C.CP(C)(=O)Cl: 72.1 ± 0.5, 7.9 ± 0.5
CCO/C(C)=C\O → C=C.CC(=O)CO: 44.4 ± 0.3, 6.9 ± 0.3
CCN(N)C(=O)OP → C=C.NNC(=O)OP: 86.9 ± 0.6, 22.4 ± 0.6